Lowest calculated barriers found (gas phase, no zero-point energy; products apart; from a machine-learned potential)

{"reactant": "CPCBr", "reactions_kcal_mol": [{"product": "C=[PH](C)Br", "barrier": 46.9, "reaction_energy": 8.3, "error": 0.3, "type": "[1,2] shift of a group"}, {"product": "CP(C)Br", "barrier": 54.3, "reaction_energy": -23.6, "error": 0.3}, {"product": "CCPBr", "barrier": 60.5, "reaction_energy": -15.2, "error": 0.4}, {"product": "C/P=C/Br.[H][H]", "barrier": 103.8, "reaction_energy": 38.5, "error": 2.0, "type": "loss of hydrogen"}]}